Calculated reactions (gas phase, no zero-point energy; relative to separate molecules; closed-shell steps only; from a machine-learned potential)

CO/N=C1/NS1.N#CC=C1C=C1
  CO/N=C1N=[SH]/1.N#CC=C1C=C1   barrier 1.75 ± 0.04 eV
  CON(C1=NC2C=C2C1)C1=NS1   barrier 2.51 ± 0.04 eV
C=C1[C@H](C)CCC[C@@H]1C
  C=CCC(C)/C(C)=C/C   barrier 3.05 ± 0.02 eV
  C=CCC(C)/C(C)=C\C   barrier 3.10 ± 0.02 eV
C=C=C(N)OC(C)ON
  C=[C-][C@@]1(N)[NH2+]O[C@H](C)O1   barrier 1.57 ± 0.03 eV
  C=CC(=N)OC(C)ON   barrier 2.05 ± 0.03 eV
  C=C=C=N.CC(O)ON   barrier 2.58 ± 0.03 eV